Calculated reactions (gas phase, electronic energies; relative to separate molecules; machine-learned potential, ±0.03 eV)

reaction, barrier (eV)
C/N=N\C(=O)Cl.COC(Cl)C#N -> C=NN(C(=N)C(Cl)OC)C(=O)Cl | 1.52
C/N=N\C(=O)Cl.COC(Cl)C#N -> COC(Cl)(C#N)N(C)/N=C(\O)Cl | 2.50
CC(=O)OC1CN1CC#N -> CC(=O)OC/C=N\CC#N | 2.28
CC(=O)OC1CN1CC#N -> CC(=O)OCC/N=C/C#N | 2.71
CC(=O)OC1CN1CC#N -> C=C=N.CC(=O)OC1C=N1 | 3.05
CC(=O)OC1CN1CC#N -> C=C=O.N#CCN1CC1O | 3.25
CC(=O)OC1CN1CC#N -> C=C(O)OC1CN1CC#N | 3.26
CC(=O)OC1CN1CC#N -> C=C=N.CC(=O)OC1=NC1 | 3.44
CC(=O)OC1CN1CC#N -> CC(=O)O[C@@H]1[C@H]2N[C]CN21 | 3.58